Calculated reactions (gas phase, no zero-point energy; reactants and products apart; from a machine-learned potential, ±0.7 kcal/mol)

reactant: CC[OH:3].O=[C:1](CCl)[Cl:2]
product: CC[O:3][C:1](=O)CCl.[ClH:2]
bonds: broken C1-Cl2, O3-H4; formed C1-O3, Cl2-H4
barrier: 22.7 kcal/mol
reaction energy: -13.6 kcal/mol

reactant: CC[OH:3].ClC[C:1](Cl)=[O:2]
product: CC[O:3][C:1](Cl)(CCl)[OH:2]
bonds: broken O3-H4; formed C1-O3, O2-H4
barrier: 34.8 kcal/mol
reaction energy: -11.4 kcal/mol

reactant: C[CH2:3]O.O=[C:1](CCl)[Cl:2]
product: C[CH:3](O)[C:1](=O)CCl.[ClH:2]
bonds: broken C1-Cl2, C3-H4; formed C1-C3, Cl2-H4
barrier: 53.6 kcal/mol
reaction energy: -5.6 kcal/mol

reactant: O=[C:1](CCl)[Cl:2].OC[CH3:3]
product: O=[C:1](CCl)[CH2:3]CO.[ClH:2]
bonds: broken C1-Cl2, C3-H4; formed C1-C3, Cl2-H4
barrier: 58.5 kcal/mol
reaction energy: -3.8 kcal/mol

---

reactant: CC[OH:3].Cl[C:1](Cc1cccs1)=[O:2]
product: CC[O:3][C:1](Cl)(Cc1cccs1)[OH:2]
bonds: broken O3-H4; formed C1-O3, O2-H4
barrier: 34.6 kcal/mol
reaction energy: -10.5 kcal/mol

reactant: CC[OH:3].O=C(Cl)Cc1c[cH:1][cH:2]s1
product: CC[O:3][CH:2]1SC(CC(=O)Cl)=C[CH2:1]1
bonds: broken O3-H4; formed C1-H4, C2-O3
barrier: 59.9 kcal/mol
reaction energy: 0.7 kcal/mol

reactant: CC[OH:3].O=C(Cl)C[c:1]1scc[cH:2]1
product: CC[O:3][C:1]1(CC(=O)Cl)SC=C[CH2:2]1
bonds: broken O3-H4; formed C1-O3, C2-H4
barrier: 60.9 kcal/mol
reaction energy: 0.8 kcal/mol

---

reactant: CC[OH:3].CS(=O)(=O)C[C:1](Cl)=[O:2]
product: CC[O:3][C:1](Cl)(CS(C)(=O)=O)[OH:2]
bonds: broken O3-H4; formed C1-O3, O2-H4
barrier: 39.0 kcal/mol
reaction energy: -11.3 kcal/mol

reactant: CC[OH:3].C[S:1](=O)(CC(=O)Cl)=[O:2]
product: CC[O:3][S:1](C)(=O)(CC(=O)Cl)[OH:2]
bonds: broken O3-H4; formed S1-O3, O2-H4
barrier: 44.9 kcal/mol
reaction energy: 41.1 kcal/mol

---

reactant: CC[OH:3].OB(O)C[C:1](Cl)=[O:2]
product: CC[O:3][C:1](Cl)(CB(O)O)[OH:2]
bonds: broken O3-H4; formed C1-O3, O2-H4
barrier: 39.6 kcal/mol
reaction energy: -7.4 kcal/mol

reactant: O=[C:1](CB(O)O)[Cl:2].OC[CH3:3]
product: O=[C:1](CB(O)O)[CH2:3]CO.[ClH:2]
bonds: broken C1-Cl2, C3-H4; formed C1-C3, Cl2-H4
barrier: 58.6 kcal/mol
reaction energy: -0.8 kcal/mol

---

reactant: [O+](=[CH2:3])[O-:4].[SiH3]C[C:1](Cl)=[O:2]
product: [SiH3]C[C:1]1(Cl)[O:2][CH2:3]O[O:4]1
bonds: formed C1-O4, O2-C3
barrier: -3.2 kcal/mol
reaction energy: -44.4 kcal/mol

reactant: O=C(Cl)C[SiH3:1].[O+](=[CH2:2])[O-:3]
product: O=C(Cl)C[SiH2:1][O:3]O[CH3:2]
bonds: broken Si1-H4; formed Si1-O3, H4-C2
barrier: -1.6 kcal/mol
reaction energy: -80.8 kcal/mol

reactant: ClC([CH2:1][SiH3:3])=[O:2].[O+](=[CH2:4])[O-:5]
product: ClC(=[CH2:1])[O:2][CH2:4]O[O:5][SiH3:3]
bonds: broken C1-Si3; formed O2-C4, Si3-O5
barrier: -0.2 kcal/mol
reaction energy: -42.8 kcal/mol

reactant: [O+](=[CH2:3])[O-:4].[SiH3][CH2:1]C(Cl)=[O:2]
product: [SiH3]/[CH:1]=C(/Cl)[O:2][CH2:3]O[OH:4]
bonds: broken C1-H5; formed O2-C3, H5-O4
barrier: 10.8 kcal/mol
reaction energy: -27.6 kcal/mol

---

reactant: C[C:1](Cl)=[O:2].[O+](=[CH2:3])[O-:4]
product: C[C:1]1(Cl)[O:2][CH2:3]O[O:4]1
bonds: formed C1-O4, O2-C3
barrier: -3.9 kcal/mol
reaction energy: -46.0 kcal/mol

reactant: C[C:1](=O)[Cl:2].[O+](=[CH2:3])[O-:4]
product: C[C:1](=O)[O:4]O[CH2:3][Cl:2]
bonds: broken C1-Cl2; formed C1-O4, Cl2-C3
barrier: 2.2 kcal/mol
reaction energy: -55.0 kcal/mol

reactant: ClC([CH3:1])=[O:2].[O+](=[CH2:3])[O-:4]
product: ClC(=[CH2:1])[O:2][CH2:3]O[OH:4]
bonds: broken C1-H5; formed O2-C3, H5-O4
barrier: 14.2 kcal/mol
reaction energy: -25.8 kcal/mol

reactant: O=C(Cl)[CH3:1].[O+](=[CH2:2])[O-:3]
product: O=C(Cl)[CH2:1][CH2:2]O[OH:3]
bonds: broken C1-H4; formed C1-C2, H4-O3
barrier: 20.7 kcal/mol
reaction energy: -49.8 kcal/mol

---

reactant: CC(=O)NC[C:1](Cl)=[O:2].[O+](=[CH2:3])[O-:4]
product: CC(=O)NC[C:1]1(Cl)[O:2][CH2:3]O[O:4]1
bonds: formed C1-O4, O2-C3
barrier: -6.3 kcal/mol
reaction energy: -45.0 kcal/mol

reactant: C[C:1](NCC(=O)Cl)=[O:2].[O+](=[CH2:3])[O-:4]
product: C[C:1]1(NCC(=O)Cl)[O:2][CH2:3]O[O:4]1
bonds: formed C1-O4, O2-C3
barrier: -2.9 kcal/mol
reaction energy: -39.4 kcal/mol

---

reactant: C(=[O:3])[OH:4].N#CCC[C:1](Cl)=[O:2]
product: N#CCC[C:1](Cl)([OH:2])[O:3]C=[O:4]
bonds: broken O4-H5; formed C1-O3, O2-H5
barrier: 16.1 kcal/mol
reaction energy: -1.1 kcal/mol

reactant: N#CC[CH2:1]C(Cl)=[O:2].O[CH:4]=[O:3]
product: N#CC/[CH:1]=C(/Cl)[O:2][CH:4](O)[OH:3]
bonds: broken C1-H5; formed O2-C4, H5-O3
barrier: 43.3 kcal/mol
reaction energy: 20.7 kcal/mol

reactant: O=C(Cl)C[CH2:1]C#[N:2].O[CH:4]=[O:3]
product: O=C(Cl)C[CH:1]=C=[N:2][CH:4](O)[OH:3]
bonds: broken C1-H5; formed N2-C4, H5-O3
barrier: 48.0 kcal/mol
reaction energy: 27.0 kcal/mol